Calculated relative energies of isomers, kcal/mol (electronic energies, gas phase; best shapes found; from a machine-learned potential, ±0.7 kcal/mol)

| isomer | energy |
|---|---|
| NC(N)=C(N)C=S | 0 |
| N=C(N)C(=N)CS | 3 |
| N=C(N)/C(N)=C\S | 8 |
| N=C(N)C(N)C=S | 13 |
| N=C([NH3+])/C(N)=C\[S-] | 25 |

| isomer | energy |
|---|---|
| O=C(O)CO/N=C(\O)C(=O)F | 0 |
| O=C(O)CO/N=C(/O)C(=O)F | 6 |
| O=N[C@@]1(O)OC(=O)C[C@@]1(O)F | 11 |
| C=C1O[C@@](O)(F)[C@](O)(N=O)O1 | 38 |
| C=C(O)OC(O)(N=O)C(=O)F | 46 |

| isomer | energy |
|---|---|
| CC1=C(C#CC=S)C(=O)C1 | 0 |
| CC1CC(=O)C1=C=C=C=S | 4 |
| C=CCC(=O)C#CC=C=S | 8 |
| CC(C=C=O)C=C=C=C=S | 11 |
| CC1CC2=C1C#CC(=S)O2 | 42 |
| CC1CC(=O)C#CC#CS1 | 42 |

| isomer | energy |
|---|---|
| C/C(Cl)=C/C(=N)NCBr | 0 |
| C/C(Cl)=C/C(N)=N\CBr | 0 |
| C=C(Cl)/C=C(\N)NCBr | 5 |
| CC(Cl)/C=C(N)\N=C/Br | 6 |
| C=N/C(N)=C\C(C)(Cl)Br | 14 |
| CC1(Cl)C=C(N)N1CBr | 18 |